Hydrogen shift, calculated (electronic energies, gas phase; closed-shell steps only; machine-learned potential)

barrier, reaction energy in kcal/mol
- C=NC1=C=NCCC1=O → C=NC1=C=[NH+]CC=C1[O-]: 54.4 ± 0.6, 28.9 ± 2.1
- Sc1cccc(CBr)c1 → S=C1C=C(CBr)C=CC1: 64.8 ± 0.7, 22.7 ± 0.6
- CC1=C(Cl)N(C)CC1C → CC1=C(Cl)[NH+](C)C[C-]1C: 67.4 ± 0.6, 42.6 ± 0.6
- CNC1CO[SiH2]C1=O → CNC1=C([O-])[SiH2][OH+]C1: 68.1 ± 0.6, 59.9 ± 0.6
- C=C(C=N)C1CNC1 → C=C(C=N)[C-]1C[NH2+]C1: 71.5 ± 0.6, 53.1 ± 0.6
- Oc1cccc(COc2ccccc2)c1 → O=C1C=C(COc2ccccc2)C=CC1: 73.3 ± 0.6, 18.5 ± 0.6
- Cc1cccc(N)c1 → CC1=CC(=N)CC=C1: 79.9 ± 0.6, 25.9 ± 0.6
- O=C1NNCC(F)O1 → O=C1[NH2+]N[CH-]C(F)O1: 84.3 ± 0.6, 83.4 ± 0.6
- CSC1(CO)CCNN1 → CSC1(CO)C[CH-]N[NH2+]1: 86.9 ± 0.6, 81.2 ± 0.6
- NCC1=CN2COC2=C1Br → NCC1=C(Br)[C-]2OC=[N+]2C1: 90.4 ± 0.7, 32.0 ± 0.7